Computed reactions and barriers (electronic energies, gas phase; reactants and products apart; from a machine-learned potential)

reactant: C([CH2:1][C:2]#[N:3])#[CH:4].C[SH:5]
product: C[S:5][CH:4]=C=[CH2:1].[C-:2]#[NH+:3]
bonds: broken C1-C2, S5-H6; formed N3-H6, C4-S5
barrier: 202 ± 2 kJ/mol
reaction energy: 66 ± 2 kJ/mol

reactant: C#CC[C:1]#[N:2].C[SH:3]
product: C#CC[C:1](=[NH:2])[S:3]C
bonds: broken S3-H4; formed C1-S3, N2-H4
barrier: 210 ± 2 kJ/mol
reaction energy: -61 ± 2 kJ/mol

reactant: C[SH:3].N#CC[C:1]#[CH:2]
product: C[S:3][C:1](CC#N)=[CH2:2]
bonds: broken S3-H4; formed C1-S3, C2-H4
barrier: 210 ± 2 kJ/mol
reaction energy: -169 ± 2 kJ/mol

reactant: C#CCC#[N:1].C[SH:2]
product: C#CC[C][NH:1][S:2]C
bonds: broken S2-H3; formed N1-S2, N1-H3
barrier: 260 ± 2 kJ/mol
reaction energy: 168 ± 2 kJ/mol

reactant: C#CC[C:1]#[N:2].[CH3:3][SH:4]
product: C#CC/[C:1](=[N:2]/[CH3:3])[SH:4]
bonds: broken C3-S4; formed C1-S4, N2-C3
barrier: 351 ± 3 kJ/mol
reaction energy: -35 ± 2 kJ/mol

reactant: C#C[CH2:1]C#[N:2].[CH3:3][SH:4]
product: C#C[CH:1]=C=[N:2][SH:4].[CH4:3]
bonds: broken C1-H5, C3-S4; formed N2-S4, H5-C3
barrier: 370 ± 9 kJ/mol
reaction energy: 119 ± 2 kJ/mol

reactant: CN1CC[CH:1]([Cl:2])[CH2:3]1
product: CN1CC[CH:1]=[CH:3]1.[ClH:2]
bonds: broken C1-Cl2, C3-H4; formed Cl2-H4
barrier: 226 ± 2 kJ/mol
reaction energy: 63 ± 2 kJ/mol

reactant: CN1C[CH2:1][CH:2]([Cl:3])C1
product: CN1C[CH:1]=[CH:2]C1.[ClH:3]
bonds: broken C1-H4, C2-Cl3; formed Cl3-H4
barrier: 244 ± 2 kJ/mol
reaction energy: 83 ± 2 kJ/mol

reactant: C[N:1]1CC(Cl)C[CH2:2]1
product: C[NH+:1]1CC(Cl)C[CH-:2]1
bonds: broken C2-H3; formed N1-H3
barrier: 331 ± 2 kJ/mol
reaction energy: 241 ± 2 kJ/mol

reactant: CN1C[CH:3]([Cl:4])[CH2:2][CH2:1]1
product: CN1C[CH:3]([CH2:2][Cl:4])[CH2:1]1
bonds: broken C1-C2, C3-Cl4; formed C1-C3, C2-Cl4
barrier: 353 ± 2 kJ/mol
reaction energy: 80 ± 2 kJ/mol

reactant: Cl[CH:2]1CCN([CH3:1])[CH2:3]1
product: Cl[CH2:2]CC[N+](=[CH2:1])[CH2-:3]
bonds: broken C1-H4, C2-C3; formed C2-H4
barrier: 353 ± 2 kJ/mol
reaction energy: 180 ± 2 kJ/mol

reactant: C#Cc1ccc[cH:1][cH:2]1.COC(C=[CH2:4])=[CH2:3]
product: C#CC1=CC=C[C@H:1]2[C@@H:2]1[CH2:4]C=C(OC)[CH2:3]2
bonds: formed C1-C3, C2-C4
barrier: 165 ± 3 kJ/mol
reaction energy: -44 ± 2 kJ/mol

reactant: ClC1=C[NH:1]O[C:2]1(Cl)[Br:3]
product: Clc1c[n:1]o[c:2]1Cl.[BrH:3]
bonds: broken N1-H4, C2-Br3; formed Br3-H4
barrier: 76 ± 2 kJ/mol
reaction energy: -45 ± 3 kJ/mol

reactant: ClC1=C[NH:1]O[C:2]1(Br)[Cl:3]
product: Clc1c[n:1]o[c:2]1Br.[ClH:3]
bonds: broken N1-H4, C2-Cl3; formed Cl3-H4
barrier: 101 ± 2 kJ/mol
reaction energy: -50 ± 2 kJ/mol

reactant: Cl[C:1]1=C[NH:2][O:3][C:4]1(Cl)[Br:5]
product: Cl[C:1](C=[NH:2])([C:4](Cl)=[O:3])[Br:5]
bonds: broken N2-O3, C4-Br5; formed C1-Br5
barrier: 131 ± 2 kJ/mol
reaction energy: -161 ± 2 kJ/mol

reactant: Cl[C:1]1=C[NH:2][O:3][C:4]1(Br)[Cl:5]
product: Cl[C:1](C=[NH:2])([C:4](Br)=[O:3])[Cl:5]
bonds: broken N2-O3, C4-Cl5; formed C1-Cl5
barrier: 150 ± 2 kJ/mol
reaction energy: -159 ± 2 kJ/mol